Computed reactions, easiest found (gas phase, electronic energies; products apart; closed-shell steps only; machine-learned potential)

Start: C#CCC/C(=N\C)OC
- COC12CCC1=CN2C: reaction energy 1.65 ± 0.03 eV, activation energy 3.35 ± 0.03 eV
- C#CC.C=NC(=C)OC: reaction energy 1.27 ± 0.03 eV, activation energy 3.50 ± 0.09 eV
- C/C=C1/CC/C(=N\C)O1: reaction energy -1.52 ± 0.03 eV, activation energy 3.71 ± 0.03 eV